Calculated reactions, lowest barriers found (electronic energies, gas phase; products apart; closed-shell steps only; from a machine-learned potential)

reaction, barrier, reaction energy (kJ/mol)
CP(C)BCc1ccncc1 >> CPCBCc1ccncc1  140 ± 3  15 ± 3
CP(C)BCc1ccncc1 >> CBP(C)Cc1ccncc1  195 ± 9  3 ± 3
CP(C)BCc1ccncc1 >> CP1BC[C@H]2C=CN=C[C@@H]2C1  488 ± 3  75 ± 3
CC#CBC[N+](=O)[O-] >> CC#CB/C=[N+](/[O-])O  211 ± 2  24 ± 2
CC#CBC[N+](=O)[O-] >> CC#CBCON=O  285 ± 2  21 ± 2
FCBOC(F)(F)F >> FBCF.O=C(F)F  107 ± 2  25 ± 2
BCc1ccc(C#N)cc1 >> B/C=C1/C=CC(C#N)=CC1  311 ± 3  106 ± 3
BCc1ccc(C#N)cc1 >> BC1(C#N)C=CC(=C)C=C1  315 ± 3  123 ± 3